Lowest calculated barriers found (gas phase, no zero-point energy; relative to the pair in contact; products in contact; ±0.6 kcal/mol)

reaction, barrier, reaction energy (kcal/mol)
O=S(=O)(Cl)CBr.[C-]#N>>C#N.O=S([O-])(Cl)=CBr  5.2  -0.5
O=S(=O)(Cl)CBr.[C-]#N>>N#CCl.O=S([O-])CBr  7.4  -5.8
O=S(=O)(Cl)CBr.[C-]#N>>N#CS(=O)(=O)CBr.[Cl-]  8.6  -14.3
O=S(=O)(Cl)CBr.[C-]#N>>N#CCS(=O)(=O)Cl.[Br-]  16.1  -39.9
O=S(=O)(Cl)CBr.[C-]#N>>N#CCBr.O=S([O-])Cl  20.2  -51.9
O=S(=O)(Cl)CBr.[C-]#N>>N#CCBr.O=S=O.[Cl-]  20.2  -49.4